Calculated barriers (gas phase, no zero-point energy; closed-shell steps only; from a machine-learned potential, ±0.6 kcal/mol)

Reactions of N#CC(N)(CO)CCl
1. C=O.N=C=C(N)CCl; barrier 55.8 kcal/mol  (loss of formaldehyde)
2. N#CC([NH3+])([CH-]O)CCl; barrier 74.8 kcal/mol  ([1,3] hydrogen shift)
3. N=C1OCC1(N)CCl; barrier 84.3 kcal/mol
4. CCl.N#CC(=N)CO; barrier 106.4 kcal/mol  (loss of chloromethane)